Easiest reactions found, calculated (electronic energies, gas phase; products apart; machine-learned potential, ±3 kJ/mol)

From C=C1N[C@H](CC)O[C@@]1(N)CC

| product | barrier (kJ/mol) | reaction energy (kJ/mol) | kind |
|---|---|---|---|
| C=C(NC(O)CC)/C(N)=C\C | 215 | +43 |  |
| C=C(NC(O)CC)C(=N)CC | 231 | +26 |  |
| CCC(=N)C(C)=N.CCC=O | 246 | +65 |  |
| C=C.CCC1NC(C)=C(N)O1 | 276 | +127 | loss of ethylene |
| CC[C@H]1N=C(C)[C@](N)(CC)O1 | 346 | -51 |  |